Computed reactions, easiest found (gas phase, electronic energies; products apart)

Start: CCCB1OCOC1F
- C=CC.FC1BOCO1: barrier 2.09 ± 0.03 eV; reaction energy +1.47 ± 0.03 eV  (loss of propene)
- CCCB(CF)OC=O: barrier 3.46 ± 0.09 eV; reaction energy -0.16 ± 0.03 eV